Calculated reactions, lowest barriers found (gas phase, no zero-point energy; products apart; closed-shell steps only)

{"reactant": "C=C=CC([SiH3])(CCN)N=C", "reactions_kj_mol": [{"product": "C=NC1([SiH3])[CH-]C(=C)[NH2+]CC1", "barrier": 126, "reaction_energy": 81, "error": 3, "type": "ring closure (ring of 6)"}, {"product": "C#CCC/N=C(/[SiH3])CCN", "barrier": 145, "reaction_energy": -5, "error": 3, "type": "[3,3] sigmatropic shift"}, {"product": "C#N.C=C/C=C(/[SiH3])CCN", "barrier": 162, "reaction_energy": -72, "error": 3, "type": "loss of hydrogen cyanide"}, {"product": "C=C=CC1([SiH3])CCNCN1", "barrier": 197, "reaction_energy": -61, "error": 3}, {"product": "C#CC.C=N/C([SiH3])=C\\CN", "barrier": 240, "reaction_energy": 77, "error": 3}]}

* * *

{"reactant": "C/N=N/[C@](C)(N)C(=N)[C@@H](C)S", "reactions_kj_mol": [{"product": "C=C(N)C(=N)C(C)S.CN=N", "barrier": 252, "reaction_energy": 94, "error": 3}, {"product": "C=N/N=C(\\C)C(=N)C(C)S.N", "barrier": 290, "reaction_energy": 38, "error": 3, "type": "loss of ammonia"}, {"product": "C=NN[C@](C)(N)C(=N)[C@@H](C)S", "barrier": 292, "reaction_energy": 4, "error": 3, "type": "[1,3] hydrogen shift"}]}

* * *

{"reactant": "CC(C)=CC(C)(N)S", "reactions_kj_mol": [{"product": "CC(C)=CC(C)([NH3+])[S-]", "barrier": 130, "reaction_energy": 88, "error": 2, "type": "[1,3] hydrogen shift"}, {"product": "CC(=N)C=C(C)C.S", "barrier": 154, "reaction_energy": 45, "error": 2, "type": "loss of hydrogen sulfide"}, {"product": "C/C(N)=C\\C(C)(C)S", "barrier": 174, "reaction_energy": -10, "error": 9, "type": "[1,3] shift of a group"}, {"product": "CC(C)[C@H]1S[C@@]1(C)N", "barrier": 246, "reaction_energy": -36, "error": 2}, {"product": "C=C(S)C=C(C)C.N", "barrier": 308, "reaction_energy": 54, "error": 2, "type": "loss of ammonia"}]}

* * *

{"reactant": "ClOC1=CC1", "reactions_kj_mol": [{"product": "C=CC(=O)Cl", "barrier": 39, "reaction_energy": -407, "error": 2}]}

* * *

{"reactant": "C=C/C(CO)=C(\\O)C(C)C", "reactions_kj_mol": [{"product": "C/C=C(/CO)C(=O)C(C)C", "barrier": 108, "reaction_energy": -43, "error": 2, "type": "[1,5] hydrogen shift"}]}

* * *

{"reactant": "CC(C)(O)CC(=N)N", "reactions_kj_mol": [{"product": "C=C(N)N.CC(C)=O", "barrier": 138, "reaction_energy": 92, "error": 2, "type": "loss of acetone"}, {"product": "CC(C)(O)C=C(N)N", "barrier": 262, "reaction_energy": 43, "error": 2, "type": "[1,3] hydrogen shift"}, {"product": "CC(C)(O)CC#N.N", "barrier": 268, "reaction_energy": 43, "error": 2, "type": "loss of ammonia"}, {"product": "C.CC(=O)CC(=N)N", "barrier": 362, "reaction_energy": 43, "error": 2, "type": "loss of methane"}, {"product": "CC(=N)N.CC(C)=O", "barrier": 368, "reaction_energy": 52, "error": 2, "type": "loss of acetone"}]}